Easiest reactions found, calculated (gas phase, no zero-point energy; reactants and products apart; closed-shell steps only; ±3 kJ/mol)

Start: Cl/C=C/C1(Cl)CN=CCCO1

| product | barrier (kJ/mol) | reaction energy (kJ/mol) | kind |
|---|---|---|---|
| Cl.ClC=C=C1CN=CCCO1 | 198 | +142 | loss of hydrogen chloride |
| C=N[C@H]1CCOC(Cl)=C[C@H]1Cl | 230 | 0 | [3,3] sigmatropic shift |
| ClC[C@H]1N2C=CCO[C@]1(Cl)C2 | 244 | +72 |  |
| OCC/C=N\CC(Cl)=C=CCl | 342 | +117 |  |

Start: C=C(CO)CP.S=C1C(Br)=NN2SN12

| product | barrier (kJ/mol) | reaction energy (kJ/mol) | kind |
|---|---|---|---|
| OCC1(CP)CN2N=S=NC(=C2Br)S1 | 172 | -83 |  |